Isomers, calculated energies in kcal/mol (gas phase, no zero-point energy; best shapes found; from a machine-learned potential, ±0.7 kcal/mol)

O=C1CC(C(=O)O)C(=O)N1 < NC(=O)C1CC(=O)OC1=O < O=C1CC(C(=O)O)=C(O)N1 ≈ O=C1CC(=C(O)O)C(=O)N1 < O=C(O)C1CC(O)=NC1=O < O=C1CC(C(=O)O)C(O)=N1 < NC(=O)CC(=C=O)C(=O)O ≈ O=C1N[C@@]2(O)C[C@@H]1C(=O)O2 < NC(=O)C(C=C=O)C(=O)O
0, 6, 8, 8, 16, 18, 24, 24, 34

---

CC1(C#N)CNCO1 < C=NCC(C)=C=NO < CC1=C=NOCNC1 < C=NCONC#CC
0, 67, 74, 89